Computed barriers and reaction energies (electronic energies, gas phase; ±0.8 kcal/mol)

reactant: C[C:1]#C/C(=N\C=N)O/C=[N:2]/C
product: C[C:1]1=C=C([N-]C=N)OC=[N+:2]1C
bonds: formed C1-N2
reaction energy: +16.2 kcal/mol
barrier: 24.7 kcal/mol